Calculated reaction energies (gas phase, no zero-point energy; reactants and products apart; closed-shell steps only; ±0.6 kcal/mol)

Start: NC1(NO)COC1=O
- C=C(N)NO.O=C=O: ΔE -19 kcal/mol
- NC1(CO)NOC1=O: ΔE -1 kcal/mol
- NC1=NC(=O)OC1.O: ΔE -56 kcal/mol
- N=C(N)COC(=O)O: ΔE -61 kcal/mol
- N[C@]12CO[C@@]1(O)N2O: ΔE 42 kcal/mol

---

Start: C=CN(C)CN.CC1(NN)C=N1
- CC(/C=N\C(C)N(C)CN)=N/N: ΔE -47 kcal/mol